Computed reactions, easiest found (gas phase, electronic energies; closed-shell steps only; ±0.5 kcal/mol)

Clc1ncccn1
  ClC1C=CN=C=N1   barrier 92 kcal/mol, ΔE = 60 kcal/mol  ([1,5] shift of a group)
  [C-]#[N+]/C(Cl)=N\C=C   barrier 116 kcal/mol, ΔE = 53 kcal/mol
  ClC1=NC=C=CN1   barrier 124 kcal/mol, ΔE = 60 kcal/mol